Loss of propene, calculated (gas phase, no zero-point energy; products apart; closed-shell steps only; from a machine-learned potential)

barrier, reaction energy in kcal/mol
CC=C=C(NO)C(C)C | C=CC.CCC#CNO | 63.7 ± 0.6 | 32.1 ± 0.6
CN/N=C(\CS)OC(C)C | C=CC.CNNC(=O)CS | 45.7 ± 0.7 | 7.4 ± 0.7
CC(C)C(=O)C=C=O | C=CC.O=C=CC=O | 62.0 ± 0.3 | 30.8 ± 0.3
CCC[Si](C)([SiH3])OBN | C=CC.C[SiH]([SiH3])OBN | 80.7 ± 0.7 | 32.6 ± 0.6
CSC1(C(C)C)CC(C)=N1 | C=CC.CSC1=NC(C)C1 | 63.3 ± 0.7 | 24.3 ± 0.7
C=N/C(CCC)=C(\C)CNC | C=CC.CN=C=C(C)CNC | 61.0 ± 0.8 | 29.6 ± 0.8
CCCOC1C=C1CO | C=CC.OCC1=CC1O | 72.3 ± 0.4 | 15.6 ± 0.4
CCCN(C)CCS | C=CC.CNCCS | 73.0 ± 0.6 | 18.9 ± 0.6
CN/N=C(\CS)OC(C)C | C=CC.CN/N=C(/O)CS | 65.8 ± 0.7 | 18.7 ± 0.7
C/C=C/C(=O)C(N)=S | C=CC.N=C1SC1=O | 68.8 ± 0.6 | 52.0 ± 0.6